Loss of ethylene, calculated (electronic energies, gas phase; products apart; closed-shell steps only)

barrier, reaction energy in kcal/mol
- CCC/C=C(\S)OCC → C=C.CCCCC(=O)S: 43 ± 1, 0 ± 1
- CCOC(=N)N=O → C=C.NC(=O)N=O: 56 ± 2, +6 ± 2
- C#CC(CC)(OC)SCl → C=C.C=C=C(OC)SCl: 61 ± 1, +27 ± 1
- CCOC(Cl)(C=N)N=O → C=C.N=CC(O)(Cl)N=O: 61 ± 1, +15 ± 1
- CCN(O)C=C(N)N → C=C.NC(N)/C=N/O: 62 ± 1, +19 ± 1
- C=C(C)C(=C=C=S)CC → C=C.C=C(C)C#CC=S: 63 ± 1, +34 ± 1
- B/C(=C/OC=C)CS → B/C(C=O)=C\S.C=C: 67 ± 1, +10 ± 1
- CCOC(C)(S)S → C=C.CC(O)(S)S: 70 ± 1, +18 ± 1
- CCS[C@H](C)[C@H](F)NO → C=C.C[C@@H](S)[C@H](F)NO: 77 ± 1, +25 ± 1
- CCS/C(Br)=C/O → C=C.O/C=C(/S)Br: 79 ± 1, +32 ± 1